[1,3] hydrogen shift, calculated (gas phase, electronic energies; closed-shell steps only; ±0.6 kcal/mol)

barrier, reaction energy in kcal/mol
- CC(=O)OCOP(=O)(O)O → CC(=O)OC[OH+]P(=O)([O-])O: 47, 32
- C=C(C)C/C(N)=C\C → C=C(C)CC(=N)CC: 65, -4
- O=CCS/N=C/CBr → O=CCSN/C=C/Br: 66, 7
- CNC(=O)C1NN1 → CNC(O)=C1NN1: 83, 42
- CC[C@H]1C[C@]1(C)[C@H](N)S → CC[C@H]1C[C@]1(C)[C@H]([NH3+])[S-]: 30, 20
- C#C[C@]1(F)O[C@H]1C=O → C#CC1(F)O/C1=C/O: 72, 21